[1,3] hydrogen shift, calculated (electronic energies, gas phase; closed-shell steps only; machine-learned potential, ±0.6 kcal/mol)

(barrier, reaction energy; kcal/mol)
- C/C=C(\C)C(=S)NC → C/C=C(C)/C(S)=N\C: 39.3, 15.5
- O=C(/C=C(/[O-])C[SiH3])C[N+](=O)[O-] → O=C(C=[N+]([O-])[O-])CC(=O)C[SiH3]: 58.0, -0.4
- C=C(O)C1=C(C)C(O)CCC1 → CC(=O)C1=C(C)C(O)CCC1: 56.4, -10.3
- COC(=O)C(Cl)CCCC(=O)O → COC(=O)C(Cl)CCC=C(O)O: 75.9, 26.4
- C/C=N/C(P)(S)CC → C/C=[NH+]/C(P)([S-])CC: 31.6, 19.1
- C=C1CCC(Cl)(CF)SN1 → CC1=NSC(Cl)(CF)CC1: 59.5, -12.0